Isomers by computed energy, kcal/mol (electronic energies, gas phase; best shapes found; machine-learned potential)

CC(=C=C=C(C)NC=O)N=O  0.0
CC#C/C(OC=N)=C(/C)N=O  12.9 ± 0.8
C=C(N=O)C1(C#CC)NCO1  39.3 ± 0.8

C[C@@H]1NCS[C@@H]1C  0.0
CCC(C)/N=C\S  10.6 ± 0.5
C/C=N/CSCC  14.6 ± 0.5
C=CNCSCC  18.7 ± 0.5

CC(=O)CN=C=O  0.0
CC1(N=C=O)CO1  23.5 ± 0.5
CC(=O)COC#N  29.9 ± 0.5
CC(C=O)OC#N  33.4 ± 0.5
C=C(CO)OC#N  43.4 ± 0.5
CC1(OC#N)CO1  47.6 ± 0.5
C=C(C)ON=C=O  62.3 ± 0.5

CC(CCC#N)P(=O)(O)O  0.0
CC1(P(=O)(O)O)CCC1=N  16.1 ± 0.7
CC1CCC(=O)N=P1(O)O  16.6 ± 0.7
CC(CC=C=N)P(=O)(O)O  26.5 ± 0.7
CC1CC(C#N)P1(O)(O)O  41.0 ± 0.7
CC1C(CC#N)P1(O)(O)O  58.4 ± 0.7
CC1CC=C=NP1(O)(O)O  69.6 ± 0.7

BC(=C/C)/C(C)=C\C  0.0
BC(=C/C)/C(C)=C/C  1.5 ± 0.6
B/C(=C/CC)C(=C)C  2.6 ± 0.6
B/C(C=C)=C(\C)CC  4.0 ± 0.6
BC1=CCC1(C)CC  10.5 ± 0.6
CC/C(C)=C1/BC1C  20.5 ± 0.6
C=C[C@@H]1B[C@@]1(C)CC  22.0 ± 0.6

CC=C=C(C)N(C)C  0.0
C#CC(C)(C)N(C)C  5.3 ± 0.6
CC1(C)[C-]=C[N+]1(C)C  53.4 ± 0.6

OC1CSC=CO1  0.0
C1S[C@@H]2CO[C@H]1O2  2.5 ± 0.5
C1O[C@H]2CO[C@@H]1S2  10.5 ± 0.5
OCC1OC=CS1  10.9 ± 0.5
SCC1OC=CO1  17.5 ± 0.5
O=CCOC1CS1  21.2 ± 0.5
O=CCSC1CO1  30.7 ± 0.5
S=CCOC1CO1  42.3 ± 0.5
[S-]CC1OCC=[O+]1  68.3 ± 2.1

C=C(O)CC=N  0.0
CC1NCC1=O  4.7 ± 0.4
CNC1CC1=O  29.2 ± 0.4
O[C@@]12CN[C@@H]1C2  31.8 ± 0.4
O[C@]12[CH-][C@H]1[NH2+]C2  91.9 ± 0.4